[R]c1ccco1 with silane (addition): calculated barriers for 6 substituents R (gas phase, electronic energies; relative to separate molecules; closed-shell steps only; lowest routes found; machine-learned potential, ±2 kJ/mol)

R = 2-furyl: [SiH4].c1coc(-c2ccco2)c1 → [SiH3]C1CC=C(c2ccco2)O1

| R | barrier (kJ/mol) | reaction energy (kJ/mol) |
|---|---|---|
| trifluoromethyl | 256 | -36 |
| H | 248 | -33 |
| bromo | 244 | -42 |
| ethyl | 240 | -39 |
| dihydroxyboryl | 265 | -20 |
| 2-furyl | 243 | -37 |